Calculated reactions, lowest barriers found (gas phase, no zero-point energy; products apart)

Start: CC(=O)C1=CC(=O)C1
  C=C(C=C=O)C(C)=O   barrier 28.5 ± 0.3 kcal/mol, ΔE -7.2 ± 0.3 kcal/mol
  C=C(O)C1=CC(=O)C1   barrier 69.1 ± 0.4 kcal/mol, ΔE 7.0 ± 0.3 kcal/mol
  CC(=O)C1=CC(O)=C1   barrier 95.8 ± 0.3 kcal/mol, ΔE 44.2 ± 0.4 kcal/mol

Start: C[C@H]1O[C@](S)(CBr)O[C@]1(C)F
  C[C@@H](O)[C@@](C)(F)OC(=S)CBr   barrier 39.5 ± 0.8 kcal/mol, ΔE 8.9 ± 0.8 kcal/mol
  C[C@@H](OC(=S)CBr)[C@](C)(O)F   barrier 44.0 ± 0.8 kcal/mol, ΔE -0.3 ± 0.8 kcal/mol
  CBr.C[C@H]1OC(=S)O[C@]1(C)F   barrier 80.4 ± 0.8 kcal/mol, ΔE 6.4 ± 0.8 kcal/mol

Start: CC[C@H](CO)[C@H](N)N=O
  CC/C=C/O.N/C=N/O   barrier 46.0 ± 0.6 kcal/mol, ΔE 4.3 ± 0.6 kcal/mol
  C/C=C\CO.N/C=N/O   barrier 49.9 ± 0.6 kcal/mol, ΔE 8.7 ± 0.6 kcal/mol
  CCC(CO)/C(N)=N\O   barrier 63.3 ± 0.7 kcal/mol, ΔE -19.8 ± 0.6 kcal/mol
  C=C(CC)C(N)N=O.O   barrier 73.9 ± 0.6 kcal/mol, ΔE 12.9 ± 0.6 kcal/mol
  C=O.CCCC(N)N=O   barrier 95.9 ± 0.6 kcal/mol, ΔE 19.7 ± 0.6 kcal/mol

Start: N#CN1CC(=O)[C@H]2C[C@H]21
  N#C[N+]1=CCC=C([O-])C1   barrier 49.1 ± 2.1 kcal/mol, ΔE 43.4 ± 2.1 kcal/mol
  N=C=NCC(=O)C1C=C1   barrier 72.5 ± 0.7 kcal/mol, ΔE 38.5 ± 0.6 kcal/mol
  N#CN1C=C(O)[C@H]2C[C@H]21   barrier 81.1 ± 0.6 kcal/mol, ΔE 12.8 ± 0.6 kcal/mol
  N#C[N+]1=CCCC([O-])=C1   barrier 91.3 ± 0.7 kcal/mol, ΔE 17.6 ± 0.6 kcal/mol
  N#CN1C[C@@]2(O)[C@H]3[C@@H]1[C@H]32   barrier 99.7 ± 0.6 kcal/mol, ΔE 32.2 ± 0.7 kcal/mol

Start: C=C(N)[C@H](N)[C@@H](C)C(N)=C=O
  C[C@H]1C(=N)C(=O)[C@@](C)(N)[C@@H]1N   barrier 42.8 ± 0.8 kcal/mol, ΔE -29.6 ± 0.8 kcal/mol
  CC(=N)[C@H](N)[C@@H](C)C(N)=C=O   barrier 64.3 ± 0.8 kcal/mol, ΔE -2.8 ± 0.8 kcal/mol
  C/C(N)=C\N.C=CC(N)=C=O   barrier 64.9 ± 0.8 kcal/mol, ΔE 22.9 ± 0.8 kcal/mol

Start: CS[SiH2]OC(C)SC
  CSC(C)[S+](C)[SiH2][O-]   barrier 54.3 ± 0.6 kcal/mol, ΔE 27.6 ± 0.6 kcal/mol
  C=CSC.CS[SiH2]O   barrier 56.3 ± 0.6 kcal/mol, ΔE 14.8 ± 0.6 kcal/mol
  CSC(C)=O.CS[SiH3]   barrier 66.2 ± 0.6 kcal/mol, ΔE 33.9 ± 0.6 kcal/mol
  C=S.CCO[SiH2]SC   barrier 66.6 ± 0.7 kcal/mol, ΔE 28.6 ± 0.6 kcal/mol
  CS[Si@H]1CS[C@@H](C)O1.[H][H]   barrier 75.1 ± 0.6 kcal/mol, ΔE 9.2 ± 0.6 kcal/mol
  C=S.CSC(C)O[SiH3]   barrier 76.0 ± 0.6 kcal/mol, ΔE 52.0 ± 0.6 kcal/mol
  CC=S.CO[SiH2]SC   barrier 83.2 ± 0.6 kcal/mol, ΔE 25.9 ± 0.6 kcal/mol